O=CC1=CC(=O)C=CC1=O with 6 partners: lowest calculated barriers found (gas phase, no zero-point energy; relative to separate molecules)

| partner | products | barrier (eV) | reaction energy (eV) |
|---|---|---|---|
| formonitrile oxide | O=CC1=CC(=O)[C@@H]2ON=C[C@@H]2C1=O | 0.53 ± 0.04 | -1.52 ± 0.04 |
| isoprene | CC1=CC[C@@H]2C(=O)C=C(C=O)C(=O)[C@@H]2C1 | 0.58 ± 0.03 | -1.77 ± 0.03 |
| hydrogen chloride | O=C1C=CC(=O)C(Cl)/C1=C\O | 0.60 ± 0.03 | -0.35 ± 0.03 |
| hydroxyborane | O=CC1(BO)CC(=O)C=CC1=O | 0.74 ± 0.04 | -1.40 ± 0.04 |
| silane | O=C1C=CC(=O)/C(=C/O[SiH3])C1 | 1.08 ± 0.04 | -1.91 ± 0.03 |
| water | O=CC1=CC(=O)C=CC1(O)O | 1.61 ± 0.02 | -0.32 ± 0.02 |